Calculated barriers (gas phase, electronic energies; relative to separate molecules; ±0.8 kcal/mol)

Reactions of C#C/N=C1/CO1.C#COPO
→ C=C=NC1(C=C=O)CO1.O=P: Ea = 19.2 kcal/mol
→ OPOC1=CC2(CO2)N=C=C1: Ea = 28.9 kcal/mol  ([4+2] cycloaddition)
→ C#COC1(N=C=C)CO1.O=P: Ea = 34.3 kcal/mol